Calculated reaction path (gas phase, electronic energies; ±0.6 kcal/mol)

C/C=C1\B[C@H](C)[C@]1(N)O → C/C=C(N)/C(BO)=C/C

21
reactant, positions in Å
C -0.21 2.39 -2.20
C -0.63 1.68 -0.96
C -0.14 0.49 -0.56
B 0.98 -0.52 -0.92
C 0.89 -1.10 0.56
C 0.95 -2.55 0.98
C -0.45 -0.31 0.70
N -0.78 0.47 1.87
O -1.49 -1.25 0.49
H 0.53 1.81 -2.76
H 0.22 3.36 -1.97
H -1.07 2.56 -2.85
H -1.37 2.17 -0.34
H 1.64 -0.77 -1.88
H 1.64 -0.51 1.12
H 0.75 -2.67 2.04
H 1.94 -2.97 0.78
H 0.21 -3.14 0.44
H -0.08 1.17 2.03
H -0.82 -0.14 2.68
H -2.31 -0.74 0.45

21
transition state, 9.8 kcal/mol above the reactant
C 0.12 2.59 -1.97
C -0.31 1.87 -0.74
C -0.13 0.57 -0.53
B 0.47 -0.84 -0.99
C 0.88 -1.06 0.57
C 0.98 -2.42 1.23
C -0.46 -0.32 0.64
N -1.21 0.02 1.76
O -1.15 -1.39 -0.26
H 0.58 1.91 -2.68
H 0.84 3.38 -1.73
H -0.73 3.08 -2.46
H -0.80 2.46 0.03
H 0.72 -1.38 -2.01
H 1.67 -0.38 0.89
H 0.92 -2.36 2.32
H 1.94 -2.89 0.99
H 0.19 -3.09 0.89
H -1.40 1.01 1.83
H -0.86 -0.35 2.62
H -1.89 -0.95 -0.69

21
product, -48.3 kcal/mol relative to the reactant
C -1.05 1.98 -2.13
C -0.71 1.40 -0.79
C -0.08 0.23 -0.56
B 0.38 -0.71 -1.74
C 1.09 -1.20 1.08
C 1.41 -1.66 2.47
C 0.21 -0.21 0.81
N -0.42 0.48 1.85
O -0.49 -1.17 -2.66
H -0.66 1.38 -2.96
H -0.63 2.98 -2.22
H -2.13 2.08 -2.26
H -0.97 2.03 0.05
H 1.51 -1.06 -1.89
H 1.62 -1.65 0.26
H 1.81 -0.85 3.08
H 2.14 -2.46 2.46
H 0.52 -2.03 2.98
H -1.36 0.77 1.63
H -0.40 -0.00 2.73
H -1.39 -0.88 -2.48

Bond lengths, start to saddle to product (Å; atoms in order): B4–C5 1.59, 1.62, 2.94; C7–O9 1.41, 1.55, 3.67; B4–O9 2.94, 1.86, 1.35